Reactions found by calculation (electronic energies, gas phase; reactants and products apart)

reactant: CC1([CH:3]=[O:4])CC1.CO/[CH:2]=C/[NH:1]C
product: CO[C@@H:2](/C=[N:1]/C)[C@@H:3](C1(C)CC1)[OH:4]
bonds: broken N1–H5; formed C2–C3, H5–O4
barrier: 17.3 ± 0.8 kcal/mol
reaction energy: -16.9 ± 0.8 kcal/mol

---

reactant: CS/C=[CH:1]/[C:2](C)([O-])[CH2:3]C#N
product: CS[CH-][CH:1]([C:2](C)=O)[CH2:3]C#N
bonds: broken C2–C3; formed C1–C3
barrier: 19.9 ± 0.7 kcal/mol
reaction energy: 5.0 ± 0.7 kcal/mol

---

reactant: C=C(COC)OC#[C:1][SH:2]
product: C=C(COC)[O+]=C=[CH:1][S-:2]
bonds: broken S2–H3; formed C1–H3
barrier: 42.4 ± 0.6 kcal/mol
reaction energy: 20.6 ± 0.7 kcal/mol

reactant: COC[C:2](=[CH2:1])[O:3]C#[C:4]S
product: COC[C:2]#[CH:1].S[CH:4]=C=[O:3]
bonds: broken C1–H5, C2–O3; formed C4–H5
barrier: 42.5 ± 0.6 kcal/mol
reaction energy: -0.8 ± 0.6 kcal/mol

reactant: C=[C:1]([CH2:2]OC)[O:3]C#[C:4]S
product: C=[C:1]=[CH:2]OC.S[CH:4]=C=[O:3]
bonds: broken C1–O3, C2–H5; formed C4–H5
barrier: 45.2 ± 0.6 kcal/mol
reaction energy: -4.3 ± 0.6 kcal/mol

reactant: COC[C:2](O[C:3]#CS)=[CH2:1]
product: COC[C@@:2]12O[C@@:3]1([C]S)[CH2:1]2
bonds: formed C1–C3, C2–C3
barrier: 58.4 ± 0.6 kcal/mol
reaction energy: 47.4 ± 0.6 kcal/mol

reactant: C=C(CO[CH3:1])OC#[C:2]S
product: C=C1CO[CH2:1][CH:2](S)[C]O1
bonds: broken C1–H3; formed C1–C2, C2–H3
barrier: 63.9 ± 2.1 kcal/mol
reaction energy: 6.2 ± 0.6 kcal/mol